C#CC/C=C/C#N with 9 partners: lowest computed barriers found (electronic energies, gas phase; relative to separate molecules; closed-shell steps only; ±0.8 kcal/mol)

barrier and reaction energy in kcal/mol
N,N-dimethylvinylamine → C#C/C=C/[C@@H](C#N)[C@@H](C)N(C)C   26.1   -20.0
hydroxylamine → C=C(C/C=C/C#N)ON   48.4   -33.2
ozone → C#CC[C@@H]1OOO[C@H]1C#N   5.8   -49.6
cyclopentadiene → C#CC[C@@H]1[C@@H](C#N)[C@H]2C=C[C@@H]1C2   17.0   -28.1
vinyl alcohol → C#CC[C@@H]1C=C=N[C@@H](O)C1   32.1   15.0
methyl vinyl ether → COC(C)C=C=C/C=C/C#N   31.8   -27.2
hydrogen fluoride → C#CC/C=C/C(=N)F   49.4   -3.4
2-methoxybutadiene → C#CC[C@@H]1CC=C(OC)C[C@H]1C#N   25.4   -44.1
pyridine → C#CC/C=C/C1=N[C@@H]2C=C[C@H]1N=C2   43.9   16.1